Calculated relative energies of isomers, kcal/mol (gas phase, electronic energies; best shapes found)

| isomer | energy |
|---|---|
| N=CC(O)S | 0.0 |
| N[C@@H]1S[C@H]1O | 1.8 ± 0.3 |
| N[C@@H]1O[C@@H]1S | 13.7 ± 0.3 |

| isomer | energy |
|---|---|
| CC(N)=C=C(CCl)C(=S)CCl | 0.0 |
| CS/C(CCl)=C(\C#CN)CCl | 11.1 ± 0.8 |
| C/[S+]=C(\CCl)C(=C=C[NH-])CCl | 51.6 ± 0.8 |